Easiest calculated reactions found for COP(=O)(OC)OC, by partner (gas phase, electronic energies; reactants and products apart; closed-shell steps only; machine-learned potential, ±0.04 eV)

dimethylborane: C.COP(=O)(OC)OB(C)C, barrier 2.57 eV, ΔE -2.39 eV
performic acid: COP(OC)(OC)(OO)OC=O, barrier 1.54 eV, ΔE +0.89 eV
methyl azide: COP1(OC)(OC)ON=NN1C, barrier 1.87 eV, ΔE +1.22 eV
formaldehyde oxide: COP1(OC)(OC)OCOO1, barrier -0.08 eV, ΔE -1.38 eV
methanol: COP(O)(OC)(OC)OC, barrier 1.31 eV, ΔE +0.40 eV
acetic acid: COP(O)(OC)(OC)OC(C)=O, barrier 1.02 eV, ΔE +0.38 eV